Calculated reaction energies (gas phase, no zero-point energy; products apart; closed-shell steps only; ±0.6 kcal/mol)

reaction, reaction energy (kcal/mol)
CC[C@]12CCO[C@H]1CC2=O>>CCC1(CCO)C=CC1=O,+12.9
CC[C@]12CCO[C@H]1CC2=O>>CC[C@@H]1CCO[C@H]1C=C=O,+4.9
CC[C@]12CCO[C@H]1CC2=O>>CC[C@]12CCO[C@H]1C=C2O,+12.6
CC[C@]12CCO[C@H]1CC2=O>>C=C[C@]1(CC)C(=O)C[C@@H]1O,+11.4
CO[C@H](F)[C@@H](C)C(C)(C)Cl>>C=C(C)[C@H](C)[C@@H](F)OC.Cl,+18.9
CO[C@H](F)[C@@H](C)C(C)(C)Cl>>CO/C=C(/C)C(C)(C)Cl.F,+20.3
CO[C@H](F)[C@@H](C)C(C)(C)Cl>>CO[C@H](F)[C@@H](C)[C@H](C)CCl,+2.5
CO[C@H](F)[C@@H](C)C(C)(C)Cl>>C.C=CC(C)(C)Cl.O=CF,+18.8
O=C1OCN2OC=NN12>>O=C1OCN=[N+]1/N=C\[O-],-20.4
O=C1OCN2OC=NN12>>C#N.O=C1N=[N+]([O-])CO1,-7.6
O=C1OCN2OC=NN12>>O=c1ocnn1/N=C\O,-47.7
CCC1(NN)COCO1>>CC/C(COCO)=N\N,+1.5
CCC1(NN)COCO1>>C/C=C(/COCO)NN,+13.4
CCC1(NN)COCO1>>CC/C(=C\OCO)NN,+12.0
CCC1(NN)COCO1>>CC/C(COCO)=N/N,+1.5
CCC1(NN)COCO1>>CC.N/N=C1\COCO1,+14.8
C=C1[C@H](C)CC[C@@]1(C)F>>C=C1C(C)=CCC1C.F,+8.8
C=C1[C@H](C)CC[C@@]1(C)F>>C=C1CCC(C)C1=C.F,+14.5
C=C1[C@H](C)CC[C@@]1(C)F>>CC1=C(CF)C(C)CC1,+1.5
C=C1[C@H](C)CC[C@@]1(C)F>>C=CC(C)/C(C)=C(\C)F,+18.3
C=C1[C@H](C)CC[C@@]1(C)F>>C[C@@H]1C[C@H]2[C@]1(C)[C@]2(C)F,+31.8
C=C1[C@H](C)CC[C@@]1(C)F>>C#CC(C)(F)CCCC,+33.1
O=C1CSCC=C1F>>C=CC1(F)SCC1=O,+16.2
O=C1CSCC=C1F>>OC1=CSCC=C1F,+7.7
O=C1CSCC=C1F>>OC1=C(F)C=CSC1,+4.9
O=C1CSCC=C1F>>C=CC(F)C(=O)C=S,+25.0
O=C1CSCC=C1F>>F[C@]12O[C@]13CSC[C@@H]23,+70.7
O=C1CSCC=C1F>>FC1=C2CSCC1O2,+62.9
C/C=C(\CN(C)OC)OC>>C=C(CC)OC.C=NOC,+6.5
C/C=C(\CN(C)OC)OC>>C/C=C(\C=N/C)OC.CO,-15.8
C/C=C(\CN(C)OC)OC>>C=NC/C(=C\C)OC.CO,-15.5
C/C=C(\CN(C)OC)OC>>C/C=C(\C=N\C)OC.CO,-19.6
C/C=C(\CN(C)OC)OC>>CON(C)CC(=O)C(C)C,-22.9
C/N=C1/C[C@H]2CS[C@@H]1C2>>C=NC1=CCC(CS)C1,+15.4
C/N=C1/C[C@H]2CS[C@@H]1C2>>CNC1=CCC(C=S)C1,+15.3
C/N=C1/C[C@H]2CS[C@@H]1C2>>C=NC1=CSCC(C)C1,+10.0